Calculated reaction energies (gas phase, electronic energies; products apart; ±0.7 kcal/mol)

OC1(F)CPCN=C1CS

| product | reaction energy (kcal/mol) |
|---|---|
| F.O=C1CPCN=C1CS | 9 |
| F.OC1=C(CS)N=CPC1 | 18 |
| C=N/C(CS)=C(/O)F.C=P | 58 |
| OC1(F)CPCN/C1=C/S | 8 |
| FC1=C(CS)N=CPC1.O | 22 |
| FC1=CPCN=C1CS.O | 20 |
| C=N[C@@H](CS)[C@@](O)(F)C=P | 28 |
| CPC/N=C(/CS)C(=O)F | 5 |

* * *

CNC(O)SCC=O

| product | reaction energy (kcal/mol) |
|---|---|
| CNC=O.O=CCS | -1 |
| CN1[C@@H](O)CS[C@@H]1O | -11 |
| CN.O=CCSC=O | 9 |
| C/N=C\SCC=O.O | 10 |
| C=CO.CNC(O)=S | 0 |
| CN[C@@H]1O[C@H](O)CS1 | -8 |

* * *

C=C(CC)C(C)(O)/N=N/CC

| product | reaction energy (kcal/mol) |
|---|---|
| C=C(CC)C(C)=O.CCN=N | 13 |
| C=C(CC)/C(C)=N/N=C/C.O | 3 |